Calculated relative energies of isomers, kcal/mol (gas phase, no zero-point energy; best shapes found; from a machine-learned potential)

| isomer | energy |
|---|---|
| CN(C=O)/C(N)=N\C(=N)S | 0.0 |
| CN1CONC(=S)NC1=N | 40.1 ± 0.7 |
| CN1CONC(=S)N=C1N | 42.6 ± 0.7 |
| CN1CON=C([S-])NC1=[NH2+] | 54.5 ± 0.7 |

| isomer | energy |
|---|---|
| N=C(N)C=O | 0.0 |
| N[C]NC=O | 17.4 ± 0.3 |
| N=C1NC1O | 39.2 ± 0.4 |

| isomer | energy |
|---|---|
| CC(C=O)C(=S)N=C=O | 0.0 |
| C[C@H]1C(=S)O[C@@H]1N=C=O | 5.2 ± 0.6 |
| C[C@H]1C(=S)N2C(=O)O[C@@H]12 | 22.9 ± 0.6 |

| isomer | energy |
|---|---|
| COC1NC=CCC1=O | 0.0 |
| C=C1CC(=O)C(OC)N1 | 0.7 ± 0.6 |
| COC(N)c1ccco1 | 1.6 ± 0.6 |
| C#CCC(=O)C(N)OC | 30.4 ± 0.6 |
| C#C/C=C(/O)C(N)OC | 34.6 ± 0.6 |
| CO[C@H](N)[C@H]1C=C=CO1 | 72.1 ± 0.6 |

| isomer | energy |
|---|---|
| O=C1SO[C@H]2N=C(O)[C@@H]12 | 0.0 |
| O=C=C1C(=O)NC1OS | 11.9 ± 0.6 |
| O=C=C=C(O)/N=C/OS | 25.4 ± 0.6 |
| O=C=C1C(O)=NC1OS | 29.3 ± 0.6 |
| O=C=NC(C#CO)OS | 38.2 ± 0.6 |

| isomer | energy |
|---|---|
| CCC1=CCC(C)(N)OC1 | 0.0 |
| CC/C(=C/C=C(/C)N)CO | 12.2 ± 0.7 |
| CCC(/C=C\C(C)=N)CO | 15.1 ± 0.7 |
| C=C(N)/C=C/C(CC)CO | 15.7 ± 0.7 |

| isomer | energy |
|---|---|
| CC(C=O)P(C)C(=N)O | 0.0 |
| CC1CONC(=O)P1C | 29.0 ± 0.6 |
| CC1CON=C(O)P1C | 34.8 ± 0.6 |

| isomer | energy |
|---|---|
| C=C(F)C(=C)C(C)Cl | 0.0 |
| CC(Cl)C1=C(F)CC1 | 6.7 ± 0.6 |
| C=C(F)[C@]1(C)C[C@H]1Cl | 9.2 ± 0.6 |

| isomer | energy |
|---|---|
| O=C(F)/N=C\C#CF | 0.0 |
| FC1=C=CN=C(F)O1 | 11.1 ± 0.6 |
| FC1(F)N=CC#CO1 | 35.6 ± 0.6 |
| FC1=C2C=NC2(F)O1 | 40.2 ± 0.6 |

| isomer | energy |
|---|---|
| CC(=O)C(O)P | 0.0 |
| C[C@H]1OP[C@H]1O | 5.2 ± 0.4 |
| C/C(O)=C(\O)P | 9.4 ± 0.4 |
| C/C(=C\O)OP | 10.2 ± 0.4 |
| C=C(O)C(O)P | 14.4 ± 0.4 |
| C[C@]1(O)O[C@H]1P | 18.8 ± 0.4 |